Calculated reactions (electronic energies, gas phase; relative to separate molecules; closed-shell steps only; from a machine-learned potential)

**C/C=C1/CN(N)CO1**

| product | barrier (kJ/mol) | kind |
|---|---|---|
| C/C=C1/C=NCO1.N | 275 ± 2 | loss of ammonia |
| C=NCC(=O)C(C)N | 295 ± 9 |  |
| CC=C=CN(N)CO | 400 ± 3 |  |

---

**CC(C)C(O)Br.CC/C=C/NO**

| product | barrier (kJ/mol) | kind |
|---|---|---|
| CC(C)C(O)Br.CCC/C=[NH+]\[O-] | 251 ± 4 |  |
| CC[C@@H](CNO)C[C@H](C)[C@H](O)Br | 383 ± 4 | addition |

---

**C=C(C(=O)O)N(C)C**

| product | barrier (kJ/mol) | kind |
|---|---|---|
| CC(C(=O)[O-])=[N+](C)C | 135 ± 2 | [1,4] hydrogen shift |
| C=CN(C)C.O=C=O | 291 ± 2 | loss of carbon dioxide |
| C=C=C(O)O.C=NC | 398 ± 2 |  |

---

**C#CC(C)(BC)CBr**

| product | barrier (kJ/mol) | kind |
|---|---|---|
| CBC1=CC1(C)CBr | 116 ± 2 |  |
| CB1C/C1=C(\C)CBr | 165 ± 2 |  |
| C#CB(C)C(C)CBr | 169 ± 2 |  |
| CB1C/C1=C(/C)CBr | 173 ± 2 |  |

---

**NC1=C(F)CN1.OC1N=CSN1**

| product | barrier (kJ/mol) | kind |
|---|---|---|
| N=C1NC[C@@]1(F)[C@@H]1N[C@H](O)NS1 | 76 ± 4 | addition |
| O[C@@H]1NS[C@H](NC2=C(F)CN2)N1 | 135 ± 4 | addition |

---

**CC1=NCNS1.O/N=C\CPO**

| product | barrier (kJ/mol) | kind |
|---|---|---|
| C[C@@H]1SNCN1[C@H](CPO)N=O | 188 ± 4 | addition |
| C[C@@H]1SNCN1[C@@H](CPO)N=O | 228 ± 9 | addition |

---

**CCCCC(C)=C=NO**

| product | barrier (kJ/mol) | kind |
|---|---|---|
| CCCCC(C)(O)C#N | 130 ± 9 | [1,3] shift of a group |
| CCCC/C(C)=C\N=O | 250 ± 3 | [1,3] hydrogen shift |

---

**C=C1OCC1OC**

| product | barrier (kJ/mol) | kind |
|---|---|---|
| COC1CCC1=O | 214 ± 8 | [1,3] shift of a group |
| C=O.CC1=CCO1 | 236 ± 1 | loss of formaldehyde |
| C=C=O.C=COC | 259 ± 1 | retro-[2+2] cycloaddition |
| C=C1C=CO1.CO | 333 ± 1 | loss of methanol |
| C=C=COC.C=O | 352 ± 1 | retro-[2+2] cycloaddition |
| C#CC(CO)OC | 357 ± 1 |  |